Computed barriers for different R in [R]CS(=O)(=O)Cl with ethanol (gas phase, no zero-point energy; relative to separate molecules; lowest routes found; ±0.03 eV)

R = dimethylphosphino: CCO.CP(C)CS(=O)(=O)Cl → CCOS(=O)(=O)CP(C)C.Cl

barrier, eV
CCO.CS(=O)(=O)Cl → CCOS(C)(=O)=O.Cl: 1.67
CCO.CS(=O)CS(=O)(=O)Cl → CCOS(=O)(=O)CS(C)=O.Cl: 1.70
CCO.NCS(=O)(=O)Cl → CCOS(=O)(=O)CN.Cl: 1.27
CCO.CP(C)CS(=O)(=O)Cl → CCOS(=O)(=O)CP(C)C.Cl: 1.63
CCO.O=S(=O)(Cl)CCO → CCOS(=O)(=O)CCO.Cl: 1.67
CCO.O=S(=O)(Cl)CF → CCOS(=O)(=O)CF.Cl: 1.72
CCO.O=S(=O)(Cl)CBr → CCOS(=O)(=O)CBr.Cl: 1.75
CCO.COCCS(=O)(=O)Cl → CCOS(=O)(=O)CCOC.Cl: 1.91
CCO.O=S(=O)(Cl)CCCl → CCOS(=O)(=O)CCCl.Cl: 1.57
CCCS(=O)(=O)Cl.CCO → CCCS(=O)(=O)OCC.Cl: 1.54
CCO.CSCS(=O)(=O)Cl → CCOS(=O)(=O)CSC.Cl: 1.45
CCO.O=CCS(=O)(=O)Cl → CCOS(=O)(=O)CC=O.Cl: 1.79